Computed reactant, transition state and product (electronic energies, gas phase; ±0.8 kcal/mol)

C1=C(Cc2ccccc2)C1.[Br-] → [CH2-]/C(=C/Br)Cc1ccccc1

Reactant (Å):
C 0.56 -1.14 -2.23
C 0.77 -1.54 -1.02
C 1.20 -2.51 -2.08
C 0.73 -1.31 0.44
C 0.00 -0.06 0.88
C -0.48 0.02 2.19
C -1.15 1.15 2.64
C -1.34 2.23 1.78
C -0.87 2.15 0.47
C -0.20 1.02 0.03
H 0.24 -0.36 -2.91
H 0.61 -3.40 -2.26
H 2.26 -2.62 -2.31
H 0.29 -2.18 0.93
H 1.77 -1.27 0.80
H -0.34 -0.82 2.86
H -1.52 1.19 3.65
H -1.87 3.11 2.12
H -1.02 2.96 -0.23
H 0.14 1.01 -1.00
Br -0.20 2.23 -3.45

Transition state (Å), 37 kcal/mol above it:
C 0.23 -0.78 -2.22
C 0.78 -1.41 -1.17
C 0.82 -2.76 -1.64
C 0.99 -0.96 0.24
C 0.09 0.12 0.77
C -0.62 -0.07 1.95
C -1.43 0.93 2.47
C -1.55 2.14 1.81
C -0.85 2.34 0.62
C -0.03 1.34 0.10
H 0.22 -1.01 -3.27
H 0.17 -3.52 -1.21
H 1.31 -3.00 -2.57
H 0.91 -1.85 0.88
H 2.04 -0.63 0.31
H -0.53 -1.02 2.47
H -1.97 0.76 3.40
H -2.18 2.92 2.21
H -0.93 3.28 0.09
H 0.51 1.51 -0.82
Br 1.62 1.51 -3.14

Product (Å), at +16 kcal/mol:
C 0.92 -0.41 -2.41
C 0.84 -1.29 -1.30
C 0.27 -2.53 -1.35
C 1.21 -0.75 0.07
C 0.18 0.18 0.66
C -0.54 -0.19 1.80
C -1.50 0.66 2.34
C -1.77 1.88 1.75
C -1.06 2.26 0.61
C -0.10 1.41 0.06
H 0.82 -0.87 -3.39
H -0.05 -3.03 -0.44
H -0.02 -2.98 -2.29
H 1.36 -1.59 0.75
H 2.17 -0.22 -0.00
H -0.34 -1.15 2.26
H -2.05 0.35 3.23
H -2.52 2.54 2.17
H -1.26 3.21 0.14
H 0.43 1.69 -0.84
Br 2.59 0.67 -2.53

Changing bonds at start, saddle and product (Å; atoms numbered as listed): C1–C3 1.51, 2.14, 2.47; C1–Br21 3.66, 2.83, 1.99